Loss of acetylene, calculated reaction energy (electronic energies, gas phase; products apart; closed-shell steps only; ±2 kJ/mol)

(reaction energy; kJ/mol)
C=CP(N=C)C(=C)N → C#C.C=C(N)/P=N/C: 161
C#CC(CO)NC → C#C.C/N=C/CO: 74
C=COC(=O)C(C)(O)SC → C#C.CSC(C)(O)C(=O)O: 120
C=CO[C@](C)(N)C[C@H](C)F → C#C.C[C@H](F)C[C@@](C)(N)O: 128
C=CC/N=C(\C)NC → C#C.C=NC(C)NC: 224